Substituent effects on [R]C1=CCC1 with imidazole (addition), computed (gas phase, no zero-point energy; relative to separate molecules; lowest routes found; machine-learned potential, ±0.7 kcal/mol)

R = silyl: [SiH3]C1=CCC1.c1c[nH]cn1 → [SiH3]C1(C2C=NC=N2)CCC1

| R | barrier (kcal/mol) | reaction energy (kcal/mol) |
|---|---|---|
| difluoromethyl | 46 | -15 |
| dimethylphosphino | 46 | -10 |
| vinyl | 44 | -8 |
| silyl | 44 | -9 |
| fluoro | 48 | -14 |
| chloro | 48 | -14 |